Computed barriers for different R in [R]CC(=O)SC with phosphaethene (electronic energies, gas phase; relative to separate molecules; lowest routes found)

R = benzyl: C=P.CSC(=O)CCc1ccccc1 → C=PSC.O=CCCc1ccccc1

barrier, kcal/mol
C=P.CSC(=O)CF → C=PSC.O=CCF: 42.6 ± 0.7
C=P.CSC(=O)Cc1ccco1 → C=PSC.O=CCc1ccco1: 44.2 ± 0.8
C=P.CSC(C)=O → C=PSC.CC=O: 44.6 ± 0.5
C=P.CSC(=O)CCc1ccccc1 → C=PSC.O=CCCc1ccccc1: 45.3 ± 1.0
C=P.CSC(=O)C[Si](C)(C)C → C=PSC.C[Si](C)(C)CC=O: 45.8 ± 0.8
C=P.CSC(=O)CC(F)F → C=PSC.O=CCC(F)F: 47.6 ± 0.7